Calculated reactions (gas phase, electronic energies; reactants and products apart; closed-shell steps only)

CC(=O)OC1=C(N)[CH2:1][NH:2]1>>CC(=O)OC(C(N)=[CH2:1])=[NH:2]
broken C1–N2
activation energy 32.5 ± 0.7 kcal/mol; energy change -26.8 ± 0.6 kcal/mol

C[C:1](=O)[O:2][C:3]1=C(N)C[NH:4]1>>C[C:1](=O)[NH:4]CC(N)=[C:3]=[O:2]
broken C1–O2, C3–N4; formed C1–N4
activation energy 44.0 ± 0.6 kcal/mol; energy change -14.7 ± 0.6 kcal/mol

C[C:1](OC1=C([NH2:3])CN1)=[O:2]>>C[C:1]1([OH:2])OC2=C(CN2)[NH:3]1
broken N3–H4; formed C1–N3, O2–H4
activation energy 65.8 ± 0.6 kcal/mol; energy change +29.1 ± 0.6 kcal/mol

CC(=O)OC1=[C:1](N)C[NH:2]1>>CC(=O)OC1=[N:2]C[CH:1]1N
broken N2–H3; formed C1–H3
activation energy 71.2 ± 0.6 kcal/mol; energy change -8.4 ± 0.6 kcal/mol

CC(=O)OC1=[C:1]([NH2:2])[CH2:3]N1>>CC(=O)OC(N[CH3:3])=[C:1]=[NH:2]
broken C1–C3, N2–H4; formed C3–H4
activation energy 96.5 ± 0.7 kcal/mol; energy change +7.6 ± 0.7 kcal/mol


F/C([NH2:3])=[CH:4]\F.NC1[CH:1]=[C:2]1Br>>N[C@H]1[C@H:1]([C@H:4](F)C(F)=[NH:3])[C@H:2]1Br
broken N3–H5; formed C1–C4, C2–H5
activation energy 13.9 ± 0.7 kcal/mol; energy change -62.6 ± 0.7 kcal/mol

F/C([NH2:3])=[CH:4]\F.NC1[CH:1]=[C:2]1Br>>N[C@H]1[CH2:1][C@:2]1(Br)[C@@H:4](F)C(F)=[NH:3]
broken N3–H5; formed C1–H5, C2–C4
activation energy 15.5 ± 0.7 kcal/mol; energy change -61.5 ± 0.7 kcal/mol

F/C=C(\F)[NH2:3].NC1[CH:1]=[C:2]1Br>>N[C@H]1[CH2:1][C@@:2]1(Br)[NH:3]/C(F)=C/F
broken N3–H4; formed C1–H4, C2–N3
activation energy 34.3 ± 0.7 kcal/mol; energy change -44.8 ± 0.7 kcal/mol


C=C(C)CC[PH:1][CH2:2][F:3]>>C=C(C)CC[P:1]=[CH2:2].[FH:3]
broken P1–H4, C2–F3; formed F3–H4
activation energy 56.9 ± 0.6 kcal/mol; energy change +9.8 ± 0.6 kcal/mol

C[C:2](CC[PH:3]CF)=[CH2:1]>>C[CH:2]1CC[P:3](CF)[CH2:1]1
broken P3–H4; formed C1–P3, C2–H4
activation energy 57.2 ± 0.6 kcal/mol; energy change -22.0 ± 0.6 kcal/mol

C[C:2](C[CH2:3][PH:4]CF)=[CH2:1]>>C[C:2]1([CH2:1][PH:4]CF)C[CH2:3]1
broken C3–P4; formed C1–P4, C2–C3
activation energy 73.2 ± 2.1 kcal/mol; energy change +8.2 ± 0.6 kcal/mol

C[C:2](CCP[CH2:3]F)=[CH2:1]>>C[C:2]1([CH3:1])CCP[CH:3]1F
broken C3–H4; formed C1–H4, C2–C3
activation energy 86.2 ± 0.6 kcal/mol; energy change -21.0 ± 0.6 kcal/mol


C=C[N:1]=C=[N:2][C:3](N)([SiH3])[CH3:4]>>C=C[NH:1]C#[N:2].N[C:3]([SiH3])=[CH2:4]
broken N2–C3, C4–H5; formed N1–H5
activation energy 28.0 ± 0.6 kcal/mol; energy change +12.1 ± 0.6 kcal/mol

C=C[N:1]=C=[N:2][C:3](C)(N)[SiH3:4]>>C=C[NH:1]C#[N:2].C[C:3](N)=[SiH2:4]
broken N2–C3, Si4–H5; formed N1–H5
activation energy 39.6 ± 0.6 kcal/mol; energy change +30.5 ± 0.6 kcal/mol

C=CN=C=[N:1][C:2](C)([SiH3])[NH2:3]>>C=CN=C=[NH:1].C[C:2]([SiH3])=[NH:3]
broken N1–C2, N3–H4; formed N1–H4
activation energy 40.0 ± 0.7 kcal/mol; energy change +15.4 ± 0.6 kcal/mol

C=CN=C=N[C:1]([SiH3])([CH3:2])[NH2:3]>>C=CN=C=N[C:1]([SiH3])=[CH2:2].[NH3:3]
broken C1–N3, C2–H4; formed N3–H4
activation energy 74.5 ± 0.6 kcal/mol; energy change +15.0 ± 0.6 kcal/mol


C[CH:1](O)C=[O:2].O=NC[CH:4]=[O:3]>>C/[C:1](O)=C/[O:2][CH:4](CN=O)[OH:3]
broken C1–H5; formed O2–C4, H5–O3
activation energy 29.3 ± 0.7 kcal/mol; energy change -9.7 ± 0.7 kcal/mol

C[CH:1](C=O)[OH:2].O=NC[CH:4]=[O:3]>>C[C@H:1](C=O)[O:3][C@H:4](CN=O)[OH:2]
broken C1–O2; formed C1–O3, O2–C4
activation energy 59.6 ± 0.7 kcal/mol; energy change -13.2 ± 0.7 kcal/mol

C[CH:1](O)C=O.O=NC[CH:3]=[O:2]>>C[C@@:1](O)(C=O)[C@@H:3](CN=O)[OH:2]
broken C1–H4; formed C1–C3, H4–O2
activation energy 75.0 ± 0.7 kcal/mol; energy change -20.9 ± 0.7 kcal/mol


CNC(C)[O:3][C:2](C)(C)[CH2:1]C>>CNC(C)[OH:3].C[CH:1]=[C:2](C)C
broken C1–H4, C2–O3; formed O3–H4
activation energy 66.7 ± 0.7 kcal/mol; energy change +14.4 ± 0.7 kcal/mol

CCC(C)(C)O[CH:1]([CH3:2])[NH:3]C>>CCC(C)(C)O/[CH:1]=[N:3]/C.[CH4:2]
broken C1–C2, N3–H4; formed C2–H4
activation energy 86.7 ± 2.1 kcal/mol; energy change +7.3 ± 0.7 kcal/mol

CC[C:1](C)(C)[O:2][CH:3](C)NC>>CC[CH:1](C)C.CN[C:3](C)=[O:2]
broken C1–O2, C3–H4; formed C1–H4
activation energy 89.3 ± 2.1 kcal/mol; energy change -13.2 ± 0.7 kcal/mol

CCC(C)(C)O[CH:1]([CH3:2])[NH:3]C>>CCC(C)(C)O[CH2:1][CH2:2][NH:3]C
broken C1–N3, C2–H4; formed C1–H4, C2–N3
activation energy 118.0 ± 0.7 kcal/mol; energy change +5.5 ± 0.7 kcal/mol


C[C@@H:1]1[O:2]C=C[C@H:3]2C[C@@H:4]12>>C/[CH:1]=[CH:4]/C/[CH:3]=C\C=[O:2]
broken C1–O2, C3–C4
activation energy 35.5 ± 0.3 kcal/mol; energy change -0.9 ± 0.4 kcal/mol

C[C@@H]1OC=C[C@H:1]2[CH2:2][C@@H:3]12>>CC1OC=C[CH2:1][C:3]1=[CH2:2]
broken C1–C2, C3–H4; formed C1–H4
activation energy 62.7 ± 2.0 kcal/mol; energy change -6.5 ± 0.3 kcal/mol

C[C@@H]1O[CH:1]=C[C@H:2]2[CH2:3][C@@H:4]12>>CC1O[CH2:1]C=[CH:2][CH:3]=[CH:4]1
broken C2–C4, C3–H5; formed C1–H5
activation energy 63.7 ± 0.3 kcal/mol; energy change -1.2 ± 0.3 kcal/mol

C[C@@H]1O[CH:1]=C[C@H:2]2[CH2:3][C@@H:4]12>>CC1O[CH2:1]C=[CH:2][C:4]1=[CH2:3]
broken C2–C3, C4–H5; formed C1–H5
activation energy 68.8 ± 2.0 kcal/mol; energy change -6.3 ± 0.3 kcal/mol


NC[N:1]1[O:2][CH2:3][CH:4]1O>>NC/[N:1]=[CH:4]\O.[O:2]=[CH2:3]
broken N1–O2, C3–C4
activation energy 40.8 ± 2.1 kcal/mol; energy change -30.5 ± 0.5 kcal/mol

NC[N:1]1[O:2][CH2:3][CH:4]1O>>NC/[N:1]=[CH:4]/O.[O:2]=[CH2:3]
broken N1–O2, C3–C4
activation energy 41.1 ± 2.1 kcal/mol; energy change -28.6 ± 0.5 kcal/mol

NC[N:1]1OC[CH:2]1[OH:3]>>NC[NH:1]OC[CH:2]=[O:3]
broken N1–C2, O3–H4; formed N1–H4
activation energy 41.2 ± 0.5 kcal/mol; energy change -4.1 ± 0.5 kcal/mol

NC[N:1]1[O:2]C[CH:3]1[OH:4]>>NC[N:1]([CH:3]1C[O:2]1)[OH:4]
broken N1–O2, C3–O4; formed N1–O4, O2–C3
activation energy 68.8 ± 0.6 kcal/mol; energy change +6.7 ± 0.5 kcal/mol